[1,3] hydrogen shift: 10 computed examples (gas phase, electronic energies; closed-shell steps only)

(reaction energy, barrier; eV)
- C/C([O-])=C\c1ccc(F)cc1 → C=C(O)[CH-]c1ccc(F)cc1: 1.00 ± 0.03, 2.16 ± 0.03
- C=C(CSC)N=C=C(C)S → C=C(CSC)/N=C\C(C)=S: -0.25 ± 0.03, 2.39 ± 0.03
- C[Si](C)(C)/C=C(\[O-])CC(F)F → C[Si](C)(C)/C=C(\O)[CH-]C(F)F: 1.05 ± 0.03, 2.06 ± 0.04
- CC1(C(=O)C#N)CNNC1=O → CC1(C(=O)C#N)CNN=C1O: 0.40 ± 0.03, 2.40 ± 0.03
- OC1=CNCN=C1S → OC1=CNCNC1=S: -0.65 ± 0.02, 1.16 ± 0.02
- C=C([O-])CN(C)C → [CH-]=C(O)CN(C)C: 1.79 ± 0.02, 2.72 ± 0.02
- C=C([O-])CCC(C)=O → [CH-]=C(O)CCC(C)=O: 1.85 ± 0.01, 2.73 ± 0.01
- C=C([O-])CC → C=C(O)[CH-]C: 1.33 ± 0.01, 2.20 ± 0.01
- CO/C(=C\Br)NC(C)=C=O → C[OH+]/C(=C\Br)[N-]C(C)=C=O: 2.34 ± 0.03, 2.43 ± 0.03
- C=C(C)/C=C(/C)[O-] → C=C(C)[CH-]C(=C)O: 1.27 ± 0.01, 2.26 ± 0.01